Addition: 6 computed examples (electronic energies, gas phase; relative to separate molecules; closed-shell steps only)

(barrier; kcal/mol)
N#C/C=N\O.NS[SiH2]O → N#CC(NO)O[SiH2]SN: 51.4 ± 0.7
C=C1C/C1=C/C.CCN1NS1 → C=C1CC1(CC)N1SN1CC: 63.7 ± 0.8
C=C1C(C)N1C.CC1=CCB1O → CC1=[B-](O)C[C@@H]1CC1=[N+](C)[C@H]1C: 34.1 ± 2.2
C=C(O)C1C=C1.C=C=C=C(O)P → C=C=C(C(O)=P)C(C)(O)C1C=C1: 25.7 ± 0.8
CNC.O=S=O → CNCS(=O)O: 72.3 ± 0.5
N=C1CSCS1.O[C@@H]1OP[C@H]1F → O[C@@H]1OP(N[C@@H]2CSCS2)[C@H]1F: 48.0 ± 0.9